Isomers by computed energy, kJ/mol (gas phase, electronic energies; best shapes found; from a machine-learned potential, ±2 kJ/mol)

CN=C=C[Si](C)(F)S < C/N=C1\S[Si@@H](C)[C@@H]1F < CN1C=C(F)[SiH](C)S1 < CN=C=C(F)[SiH](C)S < CN(C#CF)[SiH](C)S
0, 217, 255, 289, 341

---

CC1=CC=COC1F < CC(/C=C\C=O)=C/F < C[C@]1(C=O)C=C[C@H]1F < C[C@@]12C=C[C@@H]1O[C@@H]2F
0, 63, 100, 158

---

CCN1C=CNC=C1 < C1=CN2CCC2CN1 < CC[N+]1=CCN=C[CH-]1 < CCN1[C]CNC=C1
0, 17, 44, 119

---

CO/C(C)=C(/S)CON < COC(C)/C(S)=C\ON < COC(C)C(=S)CON < C=C(S[NH2+][O-])C(C)OC
0, 1, 7, 85

---

CNC(O)COC(=O)F < CN1[C@@H](O)CO[C@@]1(O)F < CN[C@@H]1CO[C@@](O)(F)O1
0, 2, 9

---

OC1C=[NH+][CH-]C=N1 < ON1C=CNC=C1 < ON1[C@@H]2C=NC[C@@H]21
0, 102, 139

---

FC(F)N1C=CNC=C1 < FC(F)N1[C@@H]2C=NC[C@@H]21 < FC(F)[N+]1=CCN=C[CH-]1
0, 38, 85

---

C=C(SC)C(F)F < CSC(C)=C(F)F < CS/C(=C\F)CF < CS[C@@]1(F)C[C@H]1F < [CH-]=C([SH+]C)C(F)F < C=C([SH+]C)[C-](F)F
0, 15, 35, 71, 335, 347